Calculated reaction energies (electronic energies, gas phase; products apart; machine-learned potential, ±0.6 kcal/mol)

From C#CCC(Br)C(C)=O
1. C=C=CO/C(C)=C/Br; reaction energy 24.2 kcal/mol  ([3,3] sigmatropic shift)
2. Br.C#C/C=C/C(C)=O; reaction energy 16.1 kcal/mol  (loss of hydrogen bromide)
3. C#CCC(Br)C(=C)O; reaction energy 11.8 kcal/mol  ([1,3] hydrogen shift)
4. C[C@@H]1OC=C=C[C@@H]1Br; reaction energy 28.1 kcal/mol
5. C[C@@]1(O)C=C=C[C@@H]1Br; reaction energy 42.7 kcal/mol
6. CC1=C(Br)CC=CO1; reaction energy -18.3 kcal/mol